Calculated reactions (gas phase, electronic energies; relative to separate molecules; closed-shell steps only)

Start: C[C@@H]1C=CCC[C@H]1C
* C=CCCC(C)C=C, activation energy 81 ± 2 kcal/mol
* C.CC1C=CC=CC1, activation energy 82 ± 1 kcal/mol  (loss of methane)
* C[C@@H]1C[C@@H]2CC[C@H]1C2, activation energy 112 ± 1 kcal/mol

---

Start: NCC/N=C/CO
* OCC1NCCN1, activation energy 56 ± 1 kcal/mol
* C=N.C=NCCO, activation energy 57 ± 1 kcal/mol
* NCCN/C=C/O, activation energy 71 ± 1 kcal/mol  ([1,3] hydrogen shift)
* C=O.[C-]#[N+]CCN.[H][H], activation energy 85 ± 1 kcal/mol
* C=C=NCCN.O, activation energy 87 ± 1 kcal/mol  (loss of water)
* C=C/N=C/CN.O, activation energy 97 ± 1 kcal/mol  (loss of water)
* C=NCCN.C=O, activation energy 102 ± 1 kcal/mol  (loss of formaldehyde)

---

Start: C=C(F)N=C=O.CCCC(C)Br
* CC[C@@H](C/C(F)=N\C=O)[C@@H](C)Br, activation energy 64 ± 1 kcal/mol  (addition)
* C[C@@H](C/C(F)=N\C=O)C[C@H](C)Br, activation energy 64 ± 1 kcal/mol  (addition)
* CC(Br)CCCC/C(F)=N\C=O, activation energy 69 ± 1 kcal/mol  (addition)

---

Start: CC1PC(N=O)=C1N
* CC1P/C(=N/O)C1=N, activation energy 7 ± 1 kcal/mol  ([1,5] hydrogen shift)
* C/C=C(\N)C(=P)N=O, activation energy 27 ± 1 kcal/mol  (ring opening)
* C/C=C(\N)C1=NOP1, activation energy 28 ± 1 kcal/mol  ([1,5] shift of a group)
* C[C@@H]1P2/C(=N\O)[C@]12N, activation energy 36 ± 1 kcal/mol
* CC1=C(N)/C(=N/O)P1, activation energy 69 ± 1 kcal/mol  ([1,5] hydrogen shift)
* C[C@@H]1P=C(N=O)[C@@H]1N, activation energy 77 ± 1 kcal/mol  ([1,3] hydrogen shift)

---

Start: CC[C@@](C)([SiH3])[C@H](N)O
* CC/C(C)=C\N.O[SiH3], activation energy 28 ± 1 kcal/mol
* CCC(C)([SiH3])C=O.N, activation energy 40 ± 1 kcal/mol  (loss of ammonia)
* CCC(C)([SiH3])C=N.O, activation energy 50 ± 1 kcal/mol  (loss of water)
* CC[C@H](C)[C@H](N)O[SiH3], activation energy 80 ± 1 kcal/mol
* CCC(C)[SiH3].N=CO, activation energy 94 ± 1 kcal/mol

---

Start: C=C(C)C[C@@]1(C)C[C@@H](C)S1
* C=C(C)CC(=C)CC(C)S, activation energy 57 ± 2 kcal/mol
* C=C(C)C.CC1=CC(C)S1, activation energy 61 ± 1 kcal/mol
* C=C(C)C.C=C1CC(C)S1, activation energy 63 ± 1 kcal/mol
* C=C(C)CC(C)(S)/C=C/C, activation energy 64 ± 2 kcal/mol
* C=C(C)CC(C)=S.C=CC, activation energy 69 ± 1 kcal/mol  (retro-[2+2] cycloaddition)